Computed reactions and their energies (gas phase, no zero-point energy; reactants and products apart; closed-shell steps only; from a machine-learned potential, ±0.02 eV)

From CC/C(N)=C/SC
- C.CCC(=N)C=S: ΔE = 0.79 eV

From CCC(=N)C(C)=S
- C=C(S)C(=N)CC: ΔE = 0.10 eV
- C=C.CC(S)=C=N: ΔE = 1.78 eV
- C/C=C1/NC1(C)S: ΔE = 1.22 eV
- CCC1=NC1(C)S: ΔE = 0.99 eV
- C[C@H]1S[C@@H](C)C1=N: ΔE = -0.01 eV
- CC.CC(=S)C#N: ΔE = 0.52 eV

From C=CC1(C(C)C)CS1
- CC(C)C1=CCSC1: ΔE = -0.69 eV
- C=CC(CS)=C(C)C: ΔE = 0.05 eV
- C/C=C(\C=S)C(C)C: ΔE = -0.09 eV

From N[C@H]1O[C@]2(C=O)C[C@H]12
- N/C=C/CC(=O)C=O: ΔE = -1.10 eV
- NC=O.O=CC1=CC1: ΔE = 0.71 eV

From CC(C)C(=O)S[SiH](Cl)Br
- CC(C)C(=S)O[SiH](Cl)Br: ΔE = -0.13 eV
- CC(C)[C@]1(Br)O[Si@@H](Cl)S1: ΔE = 0.60 eV
- CC(C)=C(O)S[SiH](Cl)Br: ΔE = 0.67 eV

From CCc1n[nH]c(C=S)c1S
- CCC1=NN/C(=C/S)C1=S: ΔE = 0.44 eV
- CCC1=NN[C@]2(C=S)S[C@H]12: ΔE = 1.12 eV
- CCc1[nH]nc(C=S)c1S: ΔE = 0.05 eV
- CCC1N=[NH+]C(C=S)=C1[S-]: ΔE = 1.11 eV
- CCC1=C(S)C(C=S)N=N1: ΔE = 1.46 eV

From CB(N)C(N)CN
- CBN.N/C=C/N: ΔE = 1.23 eV
- C=C(N)B(C)N.N: ΔE = 0.36 eV
- CB(N)C=N.CN: ΔE = 0.99 eV
- CB(N)/C=C/N.N: ΔE = 0.18 eV
- CBN.N=CCN: ΔE = 1.12 eV
- C.NCC1NB1N: ΔE = 1.17 eV
- CB=N.NCCN: ΔE = 1.39 eV
- C.N=BC(N)CN: ΔE = 1.57 eV
- C=N.CB(N)CN: ΔE = 1.03 eV

From C=CSCCF.CC(=N)OC=O
- C=C(NCCSCCF)OC=O: ΔE = -0.39 eV
- C=CS[C@H](CF)[C@@H](O)OC(C)=N: ΔE = -0.50 eV